Calculated relative energies of isomers, kcal/mol (gas phase, electronic energies; best shapes found; machine-learned potential, ±0.6 kcal/mol)

isomer,energy
O=C(O)/C=N\P,0
O=C(O)/C=N/P,2
OC1=CN(P)O1,75

isomer,energy
C=NCC(=C)C(F)=S,0
FC(=S)C12CCN1C2,14
FC1=C2CCN(C2)S1,38

isomer,energy
N=CCCC(N)=C=O,0
N=CCCOC#CN,37
NC1[C]OCCC=N1,47
N=C[C]OCCC=N,54

isomer,energy
C=C(C)c1ccon1,0
C/C=C/c1ccon1,0
C=CCc1ccon1,5
c1cc(C2CC2)no1,10
O=CC=C=NC1CC1,14
C=C/C=C1/C=CON1,28
O=C/C=C1\NC12CC2,37
C1=CONC=1C1CC1,67

isomer,energy
C#Cc1nc(N)no1,0
C#Cc1nc(=N)[nH]o1,21
C#Cc1[nH+]c(=N)[n-]o1,36
C#C/C(=N/C#N)ON,40
C#CC(=O)N=C1NN1,41
C=C=C=NC(=N)N=O,64

isomer,energy
O=C(O)NC1CCCC1,0
O=C1NCCCCCO1,16
NC1CCCCOC1=O,23
N=C1CCCCOC1O,35
O[C@@]12N[C@@H]1CCCCO2,50
O=C1NC1CCCCO,63
OCCCCC1N=C1O,71